Calculated start, saddle point and product (gas phase, no zero-point energy; machine-learned potential, ±0.6 kcal/mol)

C[C@@H]1CC[C@](O)(F)O1 → CC1CCC(=O)O1.F (loss of hydrogen fluoride)

Start (Å)
C -0.7 2.1 0.3
C -0.7 0.6 -0.1
C -0.5 -0.3 1.1
C 0.1 -1.5 0.4
C 1.0 -0.8 -0.7
O 1.3 -1.6 -1.7
F 2.2 -0.5 -0.1
O 0.3 0.3 -1.0
H 0.3 2.3 0.8
H -0.8 2.7 -0.6
H -1.5 2.3 1.0
H -1.7 0.4 -0.6
H 0.2 0.1 1.8
H -1.4 -0.6 1.6
H -0.6 -2.1 -0.2
H 0.7 -2.2 1.0
H 1.7 -1.1 -2.4

Saddle point (Å), 30.0 kcal/mol above the start
C -0.6 2.1 0.2
C -0.9 0.6 -0.1
C -0.5 -0.4 1.0
C 0.0 -1.5 0.2
C 0.6 -0.9 -0.9
O 1.4 -1.4 -1.8
F 2.3 -0.4 -0.0
O 0.0 0.2 -1.2
H 0.4 2.2 0.5
H -0.9 2.7 -0.6
H -1.3 2.4 1.0
H -1.9 0.5 -0.5
H 0.2 0.1 1.6
H -1.4 -0.6 1.6
H -0.7 -2.2 -0.2
H 0.8 -2.1 0.8
H 2.3 -1.1 -1.2

Product (Å), -10.2 kcal/mol from the start
C -1.2 2.2 0.1
C -1.0 0.7 -0.2
C -0.5 -0.1 1.0
C 0.3 -1.2 0.4
C 0.8 -0.5 -0.9
O 1.7 -0.9 -1.6
F 2.9 -2.9 -0.5
O 0.1 0.6 -1.1
H -0.3 2.6 0.5
H -1.5 2.7 -0.8
H -2.0 2.3 0.8
H -1.9 0.3 -0.6
H 0.2 0.5 1.7
H -1.3 -0.5 1.7
H -0.3 -2.0 0.1
H 1.2 -1.6 1.0
H 2.5 -2.2 -1.0

Changing bonds at start, saddle and product (Å; atoms numbered as listed): C5–F7 1.39, 1.98, 3.19; O6–H17 0.96, 1.07, 1.67; F7–H17 2.44, 1.38, 0.94